Calculated relative energies of isomers, kJ/mol (gas phase, no zero-point energy; best shapes found; from a machine-learned potential)

isomer,energy
COC=[NH2+],0
C[OH+]C=N,175 ± 1
C[OH+][C]N,277 ± 1

---

isomer,energy
C=CC(=S)PN,0
N/P=C\CC=S,0
NP/C=C\C=S,10 ± 2
C=C1SC1PN,40 ± 2
NPC1CC1=S,77 ± 2
N[P-]C1CC1=[SH+],210 ± 9

---

isomer,energy
CC(C)(Cl)CN=C=S,0
CC(C)(Cl)CC1=NS1,148 ± 2
CC(CCl)CC1=NS1,155 ± 2

---

isomer,energy
C[C@H]1NO[C@@H](CP)SS1,0
CC1NOC(CP)S1=S,47 ± 3
C=CSSC(CP)ON,65 ± 3
CC(NO/C=C/P)SS,66 ± 3
CC(N[O-])S/[S+]=C\CP,171 ± 9